Loss of water, calculated (electronic energies, gas phase; products apart, ions in contact; closed-shell steps only; from a machine-learned potential, ±0.6 kcal/mol)

reaction energy in kcal/mol
C[C@@]1(O)S[C@H]1CN | CC1=C(CN)S1.O | 40
CCC(C)(O)C#COC | C/C=C(\C)C#COC.O | 11
NNC(O)(CS)CCl | N/N=C(/CS)CCl.O | 6
COP(=O)([O-])OCCCO | C=CCOP(=O)([O-])OC.O | 15
CO[C@@](O)(S)[C@H](C)Br | COC(=S)C(C)Br.O | 1
O[C@@H]1[C@@H](C=S)CO[C@@H]1Cl | O.S=CC1=CC(Cl)OC1 | 8
CPC(O)N1CC1 | C/P=C/N1CC1.O | 16
C=C(NC)/C(CO)=N/N | C=C(N=N)C(=C)NC.O | 21
COP(=O)([O-])OCC(=O)O | COP(=O)([O-])OC=C=O.O | 29
C[C@@H](C#C[C@](C)(O)CCl)CN | CC(=C=C=C(C)CCl)CN.O | 20
CNC(C)(O)Br | C/N=C(\C)Br.O | 18
C=C1NC(O)/C1=C/C | C=C1N=C/C1=C/C.O | 19
CC(O)NS | C/C=N/S.O | 11
C=C(C)C(C)/C=C/SO | C=C(C)/C(C)=C\C=S.O | -4
CSN(O)C(C)N | CS/N=C(/C)N.O | -38